Lowest calculated barriers found (gas phase, electronic energies; reactants and products apart; machine-learned potential)

reaction, barrier, reaction energy (eV)
F/C(S)=C1/CN1.O=C1C/C1=C/F >> O=C1C[C@H]1[C@@H](F)[C@@](F)(S)C1=NC1  0.82 ± 0.04  -1.69 ± 0.04
F/C(S)=C1/CN1.O=C1C/C1=C/F >> O=C1C[C@]1(CF)[C@]1(C(F)=S)CN1  0.85 ± 0.04  -2.47 ± 0.04
F/C(S)=C1/CN1.O=C1C/C1=C/F >> O=C1C[C@]1(CF)[C@](F)(S)C1=NC1  1.18 ± 0.04  -1.71 ± 0.04
COC(Cl)=C=C(C)Br >> CC#CC(Cl)(Br)OC  1.57 ± 0.03  0.14 ± 0.02
COC(Cl)=C=C(C)Br >> C=[O+][C-](Cl)/C=C(\C)Br  1.90 ± 0.02  1.17 ± 0.09
COC(Cl)=C=C(C)Br >> C=C(Br)C#COC.Cl  2.25 ± 0.02  1.15 ± 0.02
COC(Cl)=C=C(C)Br >> C=O.CC(Br)C#CCl  2.52 ± 0.02  0.86 ± 0.02
COC(Cl)=C=C(C)Br >> C/C(Br)=C(/C)C(=O)Cl  2.58 ± 0.02  -1.91 ± 0.02
C=C=C(CN)C(=O)CN >> C=N.CC#CC(=O)CN  2.24 ± 0.03  1.08 ± 0.03
C=C(C)N1CC1(O)F >> CC(C)=NCC(=O)F  0.95 ± 0.02  -1.58 ± 0.02
C=C(C)N1CC1(O)F >> C=C(C)NCC(=O)F  1.65 ± 0.02  -1.48 ± 0.02
C=C(C)N1CC1(O)F >> C=C(C)N1CC1=O.F  1.73 ± 0.02  0.39 ± 0.02
C=C(C)N1CC1(O)F >> C=C(C)/[N+]([CH2-])=C(/O)F  2.01 ± 0.03  1.44 ± 0.02
CN[C@H]1O[C@@H]1CSN >> C/N=C/C(O)CSN  1.19 ± 0.02  -0.65 ± 0.02
CN[C@H]1O[C@@H]1CSN >> CNC(C=O)CSN  1.69 ± 0.02  -0.62 ± 0.02
CN[C@H]1O[C@@H]1CSN >> CNC(O)/C=C/SN  2.64 ± 0.02  -0.44 ± 0.02
CN[C@H]1O[C@@H]1CSN >> C/N=C/OCCSN  2.68 ± 0.02  -0.63 ± 0.02
CN[C@H]1O[C@@H]1CSN >> C/N=C\C(O)CSN  2.71 ± 0.02  -0.45 ± 0.02
CN[C@H]1O[C@@H]1CSN >> CN/C=C(/O)CSN  2.96 ± 0.02  -0.43 ± 0.02
CC(C=O)C1NCN1 >> C/C=C\O.C1=NCN1  1.73 ± 0.02  1.07 ± 0.02
CC(C=O)C1NCN1 >> C=N.CC(C=N)C=O  2.05 ± 0.02  0.31 ± 0.03
CC(C=O)C1NCN1 >> C/C(=C/O)C1NCN1  3.15 ± 0.02  0.10 ± 0.02
CC1=C(F)C(C)CN1O >> CC1=NC[C@H](C)[C@@]1(O)F  1.71 ± 0.03  -2.09 ± 0.03
CC1=C(F)C(C)CN1O >> CC1=NC[C@H](C)[C@]1(O)F  1.73 ± 0.03  -2.09 ± 0.03
CC1=C(F)C(C)CN1O >> CC1=NCC(C)=C1F.O  1.78 ± 0.03  -1.41 ± 0.03
CC1=C(F)C(C)CN1O >> CC1=[N+]([O-])C[C@H](C)[C@H]1F  2.82 ± 0.03  -0.42 ± 0.03
CC1=C(F)C(C)CN1O >> C/C=C(F)\C(C)=N/CO  3.35 ± 0.03  -0.81 ± 0.03
CC1=C(F)C(C)CN1O >> C/C(N=O)=C(\F)C(C)C  4.53 ± 0.03  0.52 ± 0.03
CC[C@H](C)[C@@H](O)[C@@H](C)Cl >> CCC(=O)C(C)CC.Cl  2.37 ± 0.03  0.21 ± 0.03
CC[C@H](C)[C@@H](O)[C@@H](C)Cl >> CCC(C)/C=C(\C)Cl.O  3.19 ± 0.03  0.60 ± 0.03
CC[C@H](C)[C@@H](O)[C@@H](C)Cl >> CCC(C)C=O.CCCl  4.05 ± 0.03  0.72 ± 0.03
CC[C@H](C)[C@@H](O)[C@@H](C)Cl >> CC(Cl)C=O.CCCC  4.12 ± 0.03  0.78 ± 0.03